Computed reactions and their energies (gas phase, electronic energies; relative to separate molecules; ±0.9 kcal/mol)

**CC#C/C=C\C=O.c1ccncc1**

| product | reaction energy (kcal/mol) | kind |
|---|---|---|
| CC1=C=C[C@@H](C=O)[C@@H]2C=NC=C[C@H]12 | 18.6 | [4+2] cycloaddition |
| CC(=C=C=CC=O)C1C=CN=CC1 | 16.4 | addition |
| CC=C=CC(C=O)c1ccncc1 | -17.5 | addition |